Computed reactions, easiest found (gas phase, no zero-point energy; products apart; closed-shell steps only; machine-learned potential, ±2 kJ/mol)

CCN/C(=C\O)CC
1. C=C.CCC(=N)CO; activation energy 241 kJ/mol, energy change +70 kJ/mol  (loss of ethylene)
2. C=C.CC/C(N)=C/O; activation energy 309 kJ/mol, energy change +81 kJ/mol  (loss of ethylene)